Calculated reaction path (gas phase, no zero-point energy; machine-learned potential, ±0.5 kcal/mol)

C=C1C2=[N+]1[BH-]1N=C12 → C=C1N2BC12C#N

10
reactant, positions in Å
C 1.7 0.9 -0.7
C 0.8 0.0 -0.2
C 0.3 -1.3 -0.1
C -1.1 -1.3 -0.2
N -2.2 -1.1 0.0
B -1.7 0.1 0.8
N -0.2 0.0 0.9
H 1.8 1.9 -0.3
H 2.3 0.5 -1.4
H -2.3 0.9 1.2

10
transition state, 4.0 kcal/mol above the reactant
C 1.7 0.8 -0.8
C 0.8 0.1 -0.1
C 0.3 -1.2 0.1
C -1.1 -1.2 -0.3
N -2.3 -1.0 -0.2
B -1.5 0.1 0.9
N -0.2 0.4 0.9
H 1.8 1.9 -0.5
H 2.3 0.4 -1.5
H -2.4 0.5 1.6

10
product, -51.0 kcal/mol relative to the reactant
C 1.6 0.7 -0.7
C 0.5 0.4 -0.1
C -0.5 -0.6 0.3
C -1.4 -1.2 -0.7
N -2.1 -1.7 -1.5
B -0.9 0.2 1.5
N -0.5 1.1 0.6
H 2.0 1.7 -0.8
H 2.1 -0.1 -1.2
H -1.4 0.1 2.6

Changing bonds at start, saddle and product (Å; atoms numbered as listed): C4–B6 1.85, 1.83, 2.66; N5–B6 1.50, 1.76, 3.73; C3–B6 2.53, 2.36, 1.53


CC[C@H](N)[C@H]1CON1 → C=O.CCC(N)C=N (retro-[2+2] cycloaddition)

20
reactant, positions in Å
C -0.5 1.0 2.5
C 0.3 0.1 1.5
C -0.3 0.1 0.1
N -1.6 -0.7 0.1
C 0.6 -0.6 -0.9
C 0.2 -0.5 -2.4
O 1.2 0.6 -2.5
N 1.8 0.3 -1.2
H 0.0 1.0 3.4
H -0.6 2.0 2.1
H -1.5 0.6 2.7
H 1.3 0.5 1.4
H 0.4 -0.9 1.8
H -0.5 1.1 -0.3
H -2.2 -0.3 0.8
H -2.1 -0.6 -0.8
H 0.8 -1.6 -0.5
H 0.5 -1.3 -3.0
H -0.8 -0.1 -2.6
H 2.6 -0.4 -1.4

20
transition state, 38.4 kcal/mol above the reactant
C -0.5 1.0 2.5
C 0.3 0.1 1.5
C -0.2 0.2 0.1
N -1.6 -0.4 -0.0
C 0.7 -0.6 -0.9
C 0.2 -0.6 -2.3
O 0.6 0.6 -2.8
N 2.0 0.0 -0.9
H -0.0 1.0 3.4
H -0.6 2.0 2.1
H -1.5 0.6 2.6
H 1.3 0.5 1.5
H 0.3 -0.9 1.8
H -0.2 1.2 -0.3
H -2.1 -0.1 0.8
H -2.1 -0.1 -0.8
H 0.8 -1.6 -0.5
H 0.8 -1.4 -2.9
H -0.8 -0.8 -2.5
H 2.5 -0.4 -1.6

20
product, -31.0 kcal/mol relative to the reactant
C -0.5 1.2 2.6
C 0.4 0.2 1.9
C 0.2 0.3 0.3
N -1.1 -0.1 -0.1
C 1.2 -0.7 -0.3
C -0.6 -0.8 -3.4
O -1.2 0.2 -3.2
N 2.1 -0.3 -1.1
H -0.3 1.2 3.7
H -0.3 2.2 2.3
H -1.6 1.0 2.5
H 1.4 0.4 2.1
H 0.1 -0.8 2.2
H 0.5 1.3 0.0
H -1.8 0.3 0.5
H -1.3 0.2 -1.0
H 1.0 -1.7 -0.1
H -0.3 -1.1 -4.4
H -0.5 -1.5 -2.6
H 2.7 -1.1 -1.4

Bond lengths, start to saddle to product (Å; atoms in order): C5–C6 1.52, 1.51, 3.57; O7–N8 1.48, 2.48, 3.99